Computed activation energies (gas phase, no zero-point energy; relative to separate molecules; closed-shell steps only)

{
 "reactant": "NNS/C=C\\F.N[C@@H]1C[C@@H]1S",
 "reactions_kcal_mol": [
  {
   "product": "NNS[C@@H](CF)S[C@H]1C[C@H]1N",
   "barrier": 45.9,
   "error": 2.1,
   "type": "addition"
  }
 ]
}
{
 "reactant": "Cl[C@@]12C[C@@H](CS1)N2",
 "reactions_kcal_mol": [
  {
   "product": "SCC1CC(Cl)=N1",
   "barrier": 42.5,
   "error": 0.5
  }
 ]
}
{
 "reactant": "C=NC(C)(O)Br.O=C1[C@@H]2[C@H](S)[C@H]12",
 "reactions_kcal_mol": [
  {
   "product": "C[C@@](O)(Br)NCOC1=C2[C@@H]1[C@H]2S",
   "barrier": 38.0,
   "error": 0.8,
   "type": "addition"
  }
 ]
}
{
 "reactant": "N=C1NC2(CN2)C1=O",
 "reactions_kcal_mol": [
  {
   "product": "N=C1N=C(CN)C1=O",
   "barrier": 57.0,
   "error": 0.6
  },
  {
   "product": "N=C(N)C(=O)C1=NC1",
   "barrier": 61.1,
   "error": 0.6
  },
  {
   "product": "NC1=NC2(CN2)C1=O",
   "barrier": 61.7,
   "error": 0.6,
   "type": "[1,3] hydrogen shift"
  },
  {
   "product": "N=C=NC1CN1.[C-]#[O+]",
   "barrier": 100.5,
   "error": 0.6,
   "type": "loss of carbon monoxide"
  }
 ]
}